Calculated reactions, lowest barriers found (electronic energies, gas phase; reactants and products apart; closed-shell steps only; machine-learned potential)

CN1/C(=C\O)C1S
- CN/C(C=S)=C\O: ΔE -36.5 ± 0.5 kcal/mol   activation energy 33.0 ± 0.5 kcal/mol
- C/N=C(/C=S)CO: ΔE -25.9 ± 0.5 kcal/mol   activation energy 42.2 ± 0.5 kcal/mol
CC(=O)C(F)Cl.O=NCCCO
- C[C@](O)(O/N=C\CCO)[C@@H](F)Cl: ΔE -29.0 ± 0.8 kcal/mol   activation energy 30.1 ± 0.8 kcal/mol
- C[C@](O)(OCCCN=O)[C@@H](F)Cl: ΔE -13.9 ± 0.8 kcal/mol   activation energy 33.7 ± 0.8 kcal/mol
- CC(=O)OCCCN=O.FCCl: ΔE -13.9 ± 0.8 kcal/mol   activation energy 69.4 ± 0.8 kcal/mol
- C.O=NCCCOC(=O)C(F)Cl: ΔE -9.8 ± 0.8 kcal/mol   activation energy 76.8 ± 0.8 kcal/mol
- C[C@](O)([C@@H](CO)CN=O)[C@@H](F)Cl: ΔE -12.4 ± 0.8 kcal/mol   activation energy 81.6 ± 0.8 kcal/mol
C=COCCCC
- C=CCC.CC=O: ΔE 7.4 ± 0.3 kcal/mol   activation energy 50.6 ± 0.3 kcal/mol
- C[C@H]1CCO[C@@H]1C: ΔE -17.1 ± 0.3 kcal/mol   activation energy 96.0 ± 0.3 kcal/mol
- CC[C@H]1CO[C@@H]1C: ΔE 1.3 ± 0.3 kcal/mol   activation energy 97.5 ± 0.3 kcal/mol
C/C(=[NH+]/N)O[B-](F)(F)F
- CC(F)(NN)OB(F)F: ΔE 26.3 ± 0.6 kcal/mol   activation energy 34.7 ± 0.6 kcal/mol
- CC(N=[NH2+])O[B-](F)(F)F: ΔE 32.8 ± 0.6 kcal/mol   activation energy 54.7 ± 0.6 kcal/mol
- C=C(NN)[OH+][B-](F)(F)F: ΔE 37.6 ± 0.6 kcal/mol   activation energy 73.8 ± 0.6 kcal/mol
- CF.NN[C]OB(F)F: ΔE 84.6 ± 0.6 kcal/mol   activation energy 112.6 ± 0.7 kcal/mol
O=C1CN=CC(O)C1=O
- O=C1CN2CC2(O)C1=O: ΔE 13.9 ± 0.6 kcal/mol   activation energy 56.3 ± 2.1 kcal/mol
- O.O=C1C=CN=CC1=O: ΔE 8.3 ± 0.6 kcal/mol   activation energy 63.3 ± 0.7 kcal/mol
- O=C1C(O)=CN=CC1O: ΔE -5.5 ± 0.6 kcal/mol   activation energy 67.9 ± 0.6 kcal/mol
- O=C1C=N[C@H]2[C@H](O)[C@@]12O: ΔE 13.9 ± 0.6 kcal/mol   activation energy 73.3 ± 0.7 kcal/mol
- O=C1CN[C@H]2O[C@H]2C1=O: ΔE 11.5 ± 0.6 kcal/mol   activation energy 74.7 ± 0.7 kcal/mol
- O=C=C/N=C\C(O)C=O: ΔE 22.1 ± 0.6 kcal/mol   activation energy 75.7 ± 0.7 kcal/mol
- C#[N+]CC(=O)/C([O-])=C\O: ΔE 71.6 ± 2.1 kcal/mol   activation energy 76.2 ± 2.1 kcal/mol
- C=N[C@H]1OC(=C=O)[C@@H]1O: ΔE 48.2 ± 0.6 kcal/mol   activation energy 79.6 ± 0.6 kcal/mol
CNCSNO.NOC1=COC1
- CNCSNO[C@H]1OC[C@@H]1ON: ΔE -36.2 ± 0.8 kcal/mol   activation energy 46.9 ± 0.8 kcal/mol
N=CC#CSCCO
- C=CO.N=CC=C=S: ΔE 6.4 ± 0.6 kcal/mol   activation energy 41.2 ± 0.6 kcal/mol
- N=C/C=C1/OCCS1: ΔE -31.4 ± 0.6 kcal/mol   activation energy 56.7 ± 0.6 kcal/mol
- N=CC1[C]SCCO1: ΔE 18.6 ± 0.6 kcal/mol   activation energy 60.5 ± 0.6 kcal/mol
- C=CSC#CC=N.O: ΔE 14.4 ± 0.6 kcal/mol   activation energy 68.2 ± 0.6 kcal/mol
- C=O.CSC#CC=N: ΔE 20.3 ± 0.6 kcal/mol   activation energy 88.5 ± 2.1 kcal/mol
C=N[C@H]1[C@@H](N)C(=C)N1C#CBr
- C=C1N=C=C(Br)C/N=C/C1N: ΔE -19.9 ± 0.8 kcal/mol   activation energy 20.1 ± 0.8 kcal/mol
- C=C(C=N)N(C#CBr)/C=N\C: ΔE -3.9 ± 0.8 kcal/mol   activation energy 37.7 ± 0.8 kcal/mol
- NC1C=NCC/C1=N\C#CBr: ΔE -29.5 ± 0.8 kcal/mol   activation energy 43.0 ± 0.8 kcal/mol
- C=N[C@@H]1C(Br)=C=NC(=C)[C@@H]1N: ΔE -8.0 ± 0.8 kcal/mol   activation energy 49.7 ± 0.8 kcal/mol